Loss of methane, calculated barrier and reaction energy (gas phase, electronic energies; products apart; closed-shell steps only)

barrier, reaction energy in kJ/mol
CCC(C)(C)/C(C)=C(/C)S | C.CC/C(C)=C(/C)C(C)=S | 251 ± 3 | +45 ± 3
CC(C)[C@@](C)(N)[Si@H](C)O | C.CC(C)C(C)(N)[SiH]=O | 281 ± 3 | +169 ± 3
CCC(Cl)(CNN)C(C)=O | C.CCC1(Cl)CNNC1=O | 299 ± 3 | -37 ± 3
CC1=CC(C)NC1 | C.Cc1cc[nH]c1 | 327 ± 2 | -25 ± 2
CO/N=C(\N)CCl | C.N=C(CCl)N=O | 332 ± 9 | +145 ± 9
CC1(N)COCC[SiH2]1 | C.N=C1COCC[SiH2]1 | 338 ± 9 | +75 ± 2
CC(N)(CO)SCCS | C.N=C(CO)SCCS | 372 ± 9 | +48 ± 3
COCC[SiH](OC)C(C)=O | C.COCC[Si](=O)C(C)=O | 384 ± 3 | +77 ± 3
COCC[SiH](OC)C(C)=O | C.CO[SiH](CC=O)C(C)=O | 388 ± 9 | -7 ± 3
C/C(O)=C1\CC=C1O | C.O=C=C1CC=C1O | 389 ± 1 | +91 ± 1
C=C(CO)C(=O)/N=C(/C)N | C.C=C(CO)C(=O)N=C=N | 420 ± 3 | +134 ± 3
CC(C)CC(C)(C)O | C.C/C(O)=C\C(C)C | 467 ± 1 | +72 ± 1